Isomers, calculated energies in kcal/mol (gas phase, no zero-point energy; best shapes found; from a machine-learned potential, ±0.6 kcal/mol)

| isomer | energy |
|---|---|
| C/C=C/C1=NCCO1 | 0 |
| C/C=N\C(=O)C1CC1 | 9 |
| C1COC(C2CC2)=N1 | 9 |
| OCCN=C=C1CC1 | 51 |

| isomer | energy |
|---|---|
| CC1(C)C=C(S)C(=N)C1 | 0 |
| CC1(C)CC(=N)C(=S)C1 | 2 |
| CC1(C)C=C([S-])C(=[NH2+])C1 | 8 |
| CC(C)(C)CC(=S)C#N | 10 |
| CC1(C)C[NH+]=C=C([S-])C1 | 41 |